[1,3] hydrogen shift: 6 computed examples (gas phase, electronic energies; closed-shell steps only; machine-learned potential)

(barrier; kcal/mol)
- CC1(C)NC1=C=S → CC1(C)N=C1C=S: 92.0 ± 2.1
- CC1CONC(=N)S1 → CC1CON=C(N)S1: 42.6 ± 0.6
- CCC(S)CC=C=CO → CCC(S)C/C=C\C=O: 51.5 ± 0.6
- CC(=O)Cc1ccnc(C(C)C)n1 → C=C(O)Cc1ccnc(C(C)C)n1: 70.6 ± 0.9
- Cc1nccc(Br)n1 → C=C1N=C(Br)C=CN1: 74.5 ± 0.6
- CCOC1=C=C(C)C(S)=CC1 → CCOC1=C=C(C)C(=S)CC1: 53.4 ± 0.8